Calculated start, saddle point and product (gas phase, electronic energies; ±0.6 kcal/mol)

ClC#CC1=CCS[C]1 → ClC#Cc1[c-][sH+]cc1 ([1,2] hydrogen shift)

11
reactant, positions in Å
Cl -4.016 -1.466 -1.680
C -2.534 -1.083 -1.107
C -1.442 -0.805 -0.678
C -0.143 -0.495 -0.169
C 0.870 -1.556 -0.015
S 2.228 -0.842 0.589
C 1.614 0.874 0.702
C 0.230 0.760 0.196
H 1.657 1.215 1.739
H 2.235 1.539 0.099
H -0.420 1.622 0.129

11
transition state, 42.1 kcal/mol above the reactant
Cl -4.105 -1.320 -1.493
C -2.585 -1.000 -0.983
C -1.459 -0.782 -0.605
C -0.128 -0.499 -0.164
C 0.758 -1.519 0.198
S 2.202 -0.722 0.597
C 1.604 0.999 0.369
C 0.310 0.860 -0.038
H 1.800 0.167 1.673
H 2.216 1.876 0.491
H -0.333 1.704 -0.241

11
product, 25.9 kcal/mol relative to the reactant
Cl -4.130 -1.247 -1.534
C -2.610 -0.946 -1.009
C -1.488 -0.748 -0.610
C -0.166 -0.468 -0.144
C 0.635 -1.450 0.396
S 2.132 -0.547 0.698
C 1.559 1.086 0.338
C 0.329 0.915 -0.180
H 2.106 -0.528 2.039
H 2.171 1.969 0.393
H -0.259 1.728 -0.584

Changing bonds at start, saddle and product (Å; atoms numbered as listed): C7–H9 1.09, 1.56, 2.41; S6–H9 2.43, 1.45, 1.34